Computed reactions, easiest found (electronic energies, gas phase; reactants and products apart; machine-learned potential)

Reactions of C=CN(C)C.O=CCO
→ CC(O/C=C\O)N(C)C: barrier 1.15 ± 0.03 eV, ΔE -0.42 ± 0.03 eV
→ CC(OCC=O)N(C)C: barrier 1.28 ± 0.03 eV, ΔE -0.59 ± 0.03 eV
→ CN(C)C(CO)CC=O: barrier 2.14 ± 0.03 eV, ΔE -0.85 ± 0.03 eV
→ CN(C)CCO/C=C/O: barrier 2.32 ± 0.03 eV, ΔE 0.08 ± 0.03 eV
→ C/N=C/CC(CO)OC: barrier 2.86 ± 0.03 eV, ΔE -0.57 ± 0.03 eV
→ CN(C)CCOCC=O: barrier 2.90 ± 0.03 eV, ΔE -0.26 ± 0.03 eV
→ CC=O.[CH2-]/[N+](C)=C\CO: barrier 2.96 ± 0.09 eV, ΔE 1.16 ± 0.03 eV

Reactions of C=CC(C)=O.C=CN(C)C
→ C/C([O-])=C/CCC=[N+](C)C: barrier 0.78 ± 0.03 eV, ΔE 0.70 ± 0.03 eV
→ CC1=CCC(N(C)C)CO1: barrier 1.46 ± 0.03 eV, ΔE -0.92 ± 0.03 eV
→ C=CC(=C)OCCN(C)C: barrier 2.25 ± 0.03 eV, ΔE 0.01 ± 0.03 eV
→ C=C=C(C)OCCN(C)C: barrier 2.82 ± 0.03 eV, ΔE 0.67 ± 0.03 eV
→ CC(=O)C(C)/C=C\N(C)C: barrier 3.05 ± 0.09 eV, ΔE -0.91 ± 0.03 eV
→ C=C(C/C=C(\C)O)N(C)C: barrier 3.54 ± 0.03 eV, ΔE -0.58 ± 0.03 eV

Reactions of C=CN(C)C.CC(=O)C(N)=O
→ CC(=O)C(=N)OC(C)N(C)C: barrier 0.94 ± 0.03 eV, ΔE -0.05 ± 0.03 eV
→ CC(=O)C(=O)NC(C)N(C)C: barrier 0.97 ± 0.03 eV, ΔE -0.79 ± 0.03 eV
→ C/N=C/CC(C)(OC)C(N)=O: barrier 2.93 ± 0.03 eV, ΔE -0.43 ± 0.03 eV
→ CC1=C(N)OCC(N(C)C)O1: barrier 3.91 ± 0.03 eV, ΔE 0.51 ± 0.03 eV

Reactions of C=CN(C)C.O=CCCO
→ CC(OCCC=O)N(C)C: barrier 1.35 ± 0.03 eV, ΔE -0.67 ± 0.03 eV
→ CN(C)CCO/C=C/CO: barrier 2.30 ± 0.03 eV, ΔE 0.06 ± 0.03 eV
→ CN(C)C(C=O)CCCO: barrier 3.25 ± 0.03 eV, ΔE -0.64 ± 0.03 eV

Reactions of C=CN(C)C.NC(=O)CC=O
→ C[N+](C)=CCC(O)CC(=N)[O-]: barrier 0.61 ± 0.03 eV, ΔE 0.41 ± 0.03 eV
→ CC(OC(=N)CC=O)N(C)C: barrier 0.98 ± 0.03 eV, ΔE -0.01 ± 0.03 eV
→ CN(C)CCC(=O)CC(N)=O: barrier 1.54 ± 0.03 eV, ΔE -1.10 ± 0.03 eV
→ C/N=C\CC(CC(N)=O)OC: barrier 3.18 ± 0.03 eV, ΔE -0.44 ± 0.03 eV

Reactions of C=CN(C)C.CC(=O)CF
→ C=C(CF)OC(C)N(C)C: barrier 1.22 ± 0.03 eV, ΔE -0.18 ± 0.03 eV
→ C/C(=C\F)OC(C)N(C)C: barrier 1.39 ± 0.03 eV, ΔE -0.13 ± 0.03 eV
→ CC(CC(=O)CF)N(C)C: barrier 2.21 ± 0.03 eV, ΔE -0.74 ± 0.03 eV
→ C/C(=C\F)OCCN(C)C: barrier 2.22 ± 0.03 eV, ΔE 0.12 ± 0.03 eV
→ C/N=C\CC(C)(CF)OC: barrier 3.37 ± 0.03 eV, ΔE -0.23 ± 0.03 eV